Calculated reactions, lowest barriers found (gas phase, no zero-point energy; products apart, ions in contact; closed-shell steps only)

Reactions of COCOC(=[OH+])CN(C)C
→ C=O.COC(=[OH+])CN(C)C: Ea = 2.85 ± 0.03 eV; ΔE = 0.38 ± 0.03 eV

Reactions of CC1NCONC1=N
→ CC1NCON=C1N: Ea = 1.80 ± 0.02 eV; ΔE = -0.33 ± 0.02 eV
→ CC(NC=O)C(=N)N: Ea = 2.14 ± 0.03 eV; ΔE = -2.52 ± 0.03 eV
→ C=NC(C)C(=N)NO: Ea = 2.28 ± 0.09 eV; ΔE = 0.27 ± 0.03 eV
→ CC(C#N)NCON: Ea = 2.72 ± 0.02 eV; ΔE = 0.19 ± 0.02 eV
→ C[C@H]1N2CON[C@@]12N: Ea = 3.59 ± 0.02 eV; ΔE = 0.85 ± 0.02 eV

Reactions of C#CC(OC)OC#CO
→ COC=C=CC(O)=C=O: Ea = 0.78 ± 0.02 eV; ΔE = -1.98 ± 0.02 eV
→ C=C=COC#CO.C=O: Ea = 2.26 ± 0.02 eV; ΔE = 0.61 ± 0.02 eV

Reactions of CC(=S)C1CN1
→ C=[NH+]/C=C(/C)[S-]: Ea = 1.56 ± 0.02 eV; ΔE = -0.01 ± 0.02 eV
→ C/C(S)=C/C=N: Ea = 1.99 ± 0.09 eV; ΔE = -0.59 ± 0.02 eV
→ C=N/C=C(/C)S: Ea = 2.12 ± 0.02 eV; ΔE = -0.36 ± 0.02 eV
→ C=C(S)C1CN1: Ea = 2.60 ± 0.02 eV; ΔE = 0.26 ± 0.02 eV
→ CC(=S)[NH+]1[CH-]C1: Ea = 2.75 ± 0.02 eV; ΔE = 2.45 ± 0.02 eV
→ C/C(S)=C1/CN1: Ea = 2.91 ± 0.02 eV; ΔE = 0.68 ± 0.02 eV